Calculated reactions and barriers (gas phase, electronic energies; products apart; closed-shell steps only; machine-learned potential)

CNOCC([CH:2]=[CH2:1])[SiH3:3] → CNOC[C@H]1[C@H:2]([CH3:1])[SiH2:3]1 (rearrangement): broken Si3–H4; formed C1–H4, C2–Si3; ΔE = +7.4 ± 0.6 kcal/mol; Ea = 53.7 ± 0.6 kcal/mol

C=CC([SiH3])[CH2:1][O:2][NH:3]C → C=CC([SiH3])[CH:1]=[O:2].C[NH2:3] (loss of methylamine): broken C1–H4, O2–N3; formed N3–H4; ΔE = -27.7 ± 0.6 kcal/mol; Ea = 58.9 ± 2.1 kcal/mol

C=CC([SiH3])C[O:1][NH:2][CH3:3] → C=CC([SiH3])C[OH:1].[NH:2]=[CH2:3] (fragmentation): broken O1–N2, C3–H4; formed O1–H4; ΔE = -17.9 ± 0.6 kcal/mol; Ea = 59.6 ± 0.6 kcal/mol